Lowest calculated barriers found (gas phase, no zero-point energy; reactants and products apart; ±0.7 kcal/mol)

{"reactant": "OC1=CO[C@H]2C[C@@H](Br)[C@@H]1CN2", "reactions_kcal_mol": [{"product": "O/C=C(/O)[C@H]1CNC=C[C@H]1Br", "barrier": 45.0, "reaction_energy": 7.3}, {"product": "O=C[C@H](O)[C@H]1CN=CC[C@H]1Br", "barrier": 51.1, "reaction_energy": -3.3}, {"product": "C=N[C@@H]1C[C@@H](Br)C=C(O)CO1", "barrier": 63.0, "reaction_energy": 16.1}, {"product": "O=C=CO[C@H]1C[C@@H](Br)CCN1", "barrier": 96.8, "reaction_energy": 16.6}]}

{"reactant": "N[C@]1(O)C(=O)SCC[C@H]1Cl", "reactions_kcal_mol": [{"product": "N.O=C1SCCC(Cl)C1=O", "barrier": 37.7, "reaction_energy": 17.2, "type": "loss of ammonia"}, {"product": "N[C@]12O[C@@]1(O)SCC[C@H]2Cl", "barrier": 48.5, "reaction_energy": 22.0}, {"product": "N[C@](O)(C=O)[C@H](Cl)CC=S", "barrier": 72.6, "reaction_energy": 28.5}, {"product": "N/C(O)=C(/O)SC/C=C/Cl", "barrier": 72.7, "reaction_energy": 35.6}, {"product": "C=C[C@@H](Cl)[C@@](N)(O)C(O)=S", "barrier": 78.2, "reaction_energy": 22.4}]}

{"reactant": "C=C(CN)OC(=O)CF", "reactions_kcal_mol": [{"product": "C=C1CNC(O)(CF)O1", "barrier": 34.6, "reaction_energy": -3.1}, {"product": "C=C(O)CNC(=O)CF", "barrier": 36.0, "reaction_energy": -16.0}, {"product": "C#CCN.O=C(O)CF", "barrier": 55.8, "reaction_energy": 27.3}, {"product": "C=C=CN.O=C(O)CF", "barrier": 61.3, "reaction_energy": 24.4}, {"product": "CC1(OC(=O)CF)CN1", "barrier": 80.0, "reaction_energy": 5.8}]}

{"reactant": "C=CONC.N[C@H]1C[C@@H]1S", "reactions_kcal_mol": [{"product": "CNO[C@@H](C)S[C@H]1C[C@@H]1N", "barrier": 39.1, "reaction_energy": -24.3, "type": "addition"}, {"product": "CNO[C@H](C)N[C@H]1C[C@@H]1S", "barrier": 54.5, "reaction_energy": -23.2, "type": "addition"}, {"product": "CNOCCS[C@H]1C[C@@H]1N", "barrier": 69.3, "reaction_energy": -19.4, "type": "addition"}]}

{"reactant": "O=C1OC12CP2.O=C=C1CC1", "reactions_kcal_mol": [{"product": "O=C1OC(=O)C2(CP2)C12CC2", "barrier": 6.0, "reaction_energy": -99.9}]}

{"reactant": "NCC1C=NC1.O=C(Br)C1=COO1", "reactions_kcal_mol": [{"product": "O[C@](Br)(NC[C@H]1C=NC1)C1=COO1", "barrier": 31.2, "reaction_energy": -5.7, "type": "addition"}, {"product": "NC[C@H]1C=N[C@H]1[C@](O)(Br)C1=COO1", "barrier": 45.5, "reaction_energy": -13.3, "type": "addition"}, {"product": "NC[C@H]1C=N[C@@H]1O[C@@H](Br)C1=COO1", "barrier": 46.2, "reaction_energy": -1.4, "type": "addition"}]}